Lowest calculated barriers found (gas phase, electronic energies; reactants and products apart; closed-shell steps only)

O=C(C#CN=S)ON1OS1
  O=S=NOC(=O)C#CN=S   Ea = 55 ± 9 kJ/mol, ΔE = -232 ± 9 kJ/mol  (ring opening)
  O=C=C=C(N=S)SON=O   Ea = 105 ± 9 kJ/mol, ΔE = -162 ± 9 kJ/mol
  O=C(C#CN=S)O[N+](=O)[S-]   Ea = 118 ± 9 kJ/mol, ΔE = -111 ± 9 kJ/mol  (ring opening)
  O=C=C=C=NSON1OS1   Ea = 208 ± 9 kJ/mol, ΔE = -61 ± 9 kJ/mol  ([1,5] shift of a group)

C/C(Cl)=N\O.S=C1NCC1Cl
  C[C@@](Cl)(NO)SC1=NC[C@H]1Cl   Ea = 93 ± 3 kJ/mol, ΔE = 1 ± 3 kJ/mol  (addition)
  C/C(Cl)=N\OC(=S)C(Cl)CN   Ea = 150 ± 3 kJ/mol, ΔE = -63 ± 3 kJ/mol
  CC(Cl)(NO)SC1=C(Cl)CN1   Ea = 160 ± 3 kJ/mol, ΔE = 51 ± 3 kJ/mol  (addition)

CC1(OC#CBr)CC1
  C=C1CC1.O=C=CBr   Ea = 168 ± 2 kJ/mol, ΔE = -13 ± 2 kJ/mol
  CC1=CC1.O=C=CBr   Ea = 181 ± 2 kJ/mol, ΔE = 35 ± 2 kJ/mol
  C=C(C)CC(Br)=C=O   Ea = 191 ± 2 kJ/mol, ΔE = -204 ± 2 kJ/mol
  CC1(C(Br)=C=O)CC1   Ea = 254 ± 2 kJ/mol, ΔE = -181 ± 2 kJ/mol  ([1,3] shift of a group)
  C=C1CC1.OC#CBr   Ea = 262 ± 3 kJ/mol, ΔE = 125 ± 2 kJ/mol

C=CP(C)CP.COCP(C)N
  CCC(OCP(C)N)P(C)CP   Ea = 350 ± 4 kJ/mol, ΔE = -96 ± 4 kJ/mol

CCBC=C=S.CN1[SiH2]C1=O
  CC[BH-](C=C=S)[N+]1(C)[SiH2]C1=O   Ea = 11 ± 3 kJ/mol, ΔE = -22 ± 3 kJ/mol  (addition)

O=C=C1C2=CSC1SN2
  N=C(C=S)C(=C=O)C=S   Ea = 34 ± 3 kJ/mol, ΔE = -206 ± 3 kJ/mol
  N=C1C=[S+]C(=O)/C1=C/[S-]   Ea = 44 ± 3 kJ/mol, ΔE = -221 ± 3 kJ/mol
  O=C1C2=C3NS[C@@H]2S[C@@H]13   Ea = 172 ± 4 kJ/mol, ΔE = 56 ± 4 kJ/mol  (ring closure (ring of 4))